Calculated relative energies of isomers, kcal/mol (gas phase, no zero-point energy; best shapes found; ±0.6 kcal/mol)

| isomer | energy |
|---|---|
| CCC(C=O)CCBr | 0.0 |
| CC/C(=C\O)CCBr | 7.4 |
| CCC([C]O)CCBr | 52.8 |